Calculated reactions (gas phase, no zero-point energy; relative to separate molecules; closed-shell steps only)

product, barrier (kcal/mol)

From CSN1SSC1(C)SC
CS/C(C)=[N+](\SC)S[S-]	24.6 ± 2.1  (ring opening)
CS/C(C)=[N+](/SC)S[S-]	26.5 ± 2.1  (ring opening)
CSC(C)=S.CSN=S	34.4 ± 2.1  (retro-[2+2] cycloaddition)
From C=C1CPN1C.OC/C=C\NBr
CN1PC[C@]1(C)[C@H](/C=N/Br)CO	19.8 ± 0.8  (addition)
C=C1CP(C(CCO)NBr)N1C	61.2 ± 0.8  (addition)
From O=C1NC1NCO
N=C([O-])/C=[NH+]\CO	6.4 ± 0.5  (ring opening)
N=C([O-])/C=[NH+]/CO	8.2 ± 0.5  (ring opening)
N=C(O)/C=N/CO	11.4 ± 0.5
From CCC(C)(N)CCCNC
C=C.CNCCC[C-](C)[NH3+]	91.8 ± 0.7  (loss of ethylene)
CC.CNCCCC(C)=N	99.1 ± 0.7  (loss of ethane)
CCC(C)=N.CCCNC	99.5 ± 0.7